[R]CS(=O)(=O)Cl with hydrogen chloride: computed barriers against R (gas phase, electronic energies; relative to separate molecules; closed-shell steps only; lowest routes found; ±3 kJ/mol)

R = oxiranyl: Cl.O=S(=O)(Cl)CC1CO1 → ClCC1CO1.O=S(O)Cl

barrier, kJ/mol
C=C(C)CS(=O)(=O)Cl.Cl → C=C(C)CCl.O=S(O)Cl: 218
Cl.O=S(=O)(Cl)CCO → O=S(O)Cl.OCCCl: 265
Cl.O=S(=O)(Cl)CC1CO1 → ClCC1CO1.O=S(O)Cl: 243
Cl.O=S(=O)(Cl)Cc1ccccc1 → ClCc1ccccc1.O=S(O)Cl: 201
COCCS(=O)(=O)Cl.Cl → COCCCl.O=S(O)Cl: 249
Cl.O=S(=O)(Cl)COc1ccccc1 → ClCOc1ccccc1.O=S(O)Cl: 143